[1,3] hydrogen shift, calculated (electronic energies, gas phase; closed-shell steps only; ±0.6 kcal/mol)

barrier, reaction energy in kcal/mol
C=C(N)CN=O>>C=C(N)/C=N/O  60.1  -19.6
CC(S)N(C)NP>>CC(S)[NH+](C)N[PH-]  44.5  38.8
N=C1NCC(=C=C=O)O1>>NC1=NCC(=C=C=O)O1  54.8  -4.5
CN1CCNC1=C=NO>>CN1CCN/C1=C\N=O  27.3  -21.3
COCCC[Se](C)=O>>[CH2-][Se+](O)CCCOC  42.2  18.3
C=C1NC(C)(N)NSC1=O>>CC1=NC(C)(N)NSC1=O  68.5  -5.2
C[Se](=O)CCC1CO1>>C[Se+](O)[CH-]CC1CO1  40.9  17.5
C=C(C)[SiH](OCBr)/C(C)=N/C>>C=C(C)/[Si](OCBr)=C(\C)NC  49.0  22.3
CS[C@@]1(C)CCC(=S)[C@H](N)O1>>CS[C@@]1(C)CC=C(S)[C@H](N)O1  64.0  0.0
S=C1CCC(Br)[SiH2]1>>SC1=[SiH]C(Br)CC1  58.8  20.4